Computed reactions, easiest found (gas phase, electronic energies; relative to separate molecules; products apart, ions in contact; closed-shell steps only; machine-learned potential)

Start: CC#CN(CN)C(=N)CN
  CC=C=NCN.N#CCN   Ea = 41 ± 1 kcal/mol   energy change +2 ± 1 kcal/mol
  C=N.CC=C=NC(=N)CN   Ea = 45 ± 1 kcal/mol   energy change +15 ± 1 kcal/mol
  C[C@@H]1[C]N(CN)C(=N)[C@H]1N   Ea = 51 ± 1 kcal/mol   energy change -3 ± 1 kcal/mol
  C=N.CC#CNC(=N)CN   Ea = 52 ± 1 kcal/mol   energy change +22 ± 1 kcal/mol


Start: C=C(O)[C@@H](F)N[C@@H](C)O
  C=C(O)C(N)F.CC=O   Ea = 47 ± 1 kcal/mol   energy change +12 ± 1 kcal/mol
  C=C(O)C(F)/N=C/C.O   Ea = 57 ± 1 kcal/mol   energy change +13 ± 1 kcal/mol
  C[C@@H]1N[C@H](F)[C@](C)(O)O1   Ea = 58 ± 1 kcal/mol   energy change -15 ± 1 kcal/mol
  C/C(O)=C\F.CC(=N)O   Ea = 70 ± 1 kcal/mol   energy change +11 ± 1 kcal/mol


Start: CON1SC=C=NC1=O
  CON=C=O.N#CC=S   Ea = 20 ± 1 kcal/mol   energy change -16 ± 1 kcal/mol
  C[O-].O=C1N=C=C[S+]=N1   Ea = 26 ± 2 kcal/mol   energy change +25 ± 2 kcal/mol


Start: CC1=C2PN2N=C1F.N/C=N\C[SiH3]
  C[C@@H]1C(F)=NN2P[C@]12[C@@H](N)/N=C/[SiH3]   Ea = 28 ± 1 kcal/mol   energy change -27 ± 1 kcal/mol
  C[C@@]1(N(C=N)C[SiH3])C(F)=NN2P[C@H]21   Ea = 34 ± 1 kcal/mol   energy change -24 ± 1 kcal/mol
  CC1=C2PN2NC1(F)N(C=N)C[SiH3]   Ea = 42 ± 1 kcal/mol   energy change -4 ± 1 kcal/mol
  CC1=C2PN2N([SiH2]C/N=C\N)C1F   Ea = 51 ± 1 kcal/mol   energy change -26 ± 1 kcal/mol


Start: CC1=CC(C)C(=C(O)O)O1
  C.Cc1ccc(C(=O)O)o1   Ea = 52 ± 1 kcal/mol   energy change -23 ± 1 kcal/mol
  CC1=CC(C)C(=C=O)O1.O   Ea = 53 ± 1 kcal/mol   energy change +23 ± 1 kcal/mol
  C=C=CC(C)C(O)=C(O)O   Ea = 91 ± 1 kcal/mol   energy change +29 ± 1 kcal/mol


Start: COOC1=NCC(=N)C1
  C=O.N=C1CNC(=O)C1   Ea = 23 ± 1 kcal/mol   energy change -62 ± 1 kcal/mol


Start: CC(O)SCBr.FC1=C(F)ON1
  CC=O.FC1=NOC1F.SCBr   Ea = 30 ± 1 kcal/mol   energy change -6 ± 1 kcal/mol


Start: C/C(S)=C(\O)CN
  C[C@@H]1S[C@@]1(O)CN   Ea = 40 ± 1 kcal/mol   energy change -1 ± 1 kcal/mol
  CC(=S)/C(O)=C/N.[H][H]   Ea = 51 ± 1 kcal/mol   energy change +18 ± 1 kcal/mol
  CC(=S)C(O)CN   Ea = 59 ± 1 kcal/mol   energy change +2 ± 1 kcal/mol
  C[C@@H](S)[C@]1(O)CN1   Ea = 79 ± 1 kcal/mol   energy change +14 ± 1 kcal/mol
  C.NCC([O-])=C=[SH+]   Ea = 83 ± 1 kcal/mol   energy change +58 ± 1 kcal/mol
  CC(S)=C=CN.O   Ea = 88 ± 1 kcal/mol   energy change +29 ± 1 kcal/mol


Start: C/N=C/N(C)N.CC(=O)F
  C/N=C/N(C)NC(C)=O.F   Ea = 26 ± 1 kcal/mol   energy change -7 ± 1 kcal/mol
  C=N[C@@H](O[C@@H](C)F)N(C)N   Ea = 42 ± 1 kcal/mol   energy change +11 ± 1 kcal/mol
  C/N=C(\OC(C)F)N(C)N   Ea = 66 ± 1 kcal/mol   energy change +1 ± 1 kcal/mol
  C.C/N=C/N(C)NC(=O)F   Ea = 77 ± 1 kcal/mol   energy change -7 ± 1 kcal/mol


Start: C=C(C)C(F)/C=C\C
  C[C@@H]1C[C@]2(C)[C@H]1[C@@H]2F   Ea = 57 ± 1 kcal/mol   energy change +11 ± 1 kcal/mol
  C=C(C)C=C=CC.F   Ea = 68 ± 1 kcal/mol   energy change +19 ± 1 kcal/mol
  C#CC.CC/C=C/F   Ea = 73 ± 1 kcal/mol   energy change +37 ± 1 kcal/mol
  C=C=C.CC/C=C/F   Ea = 75 ± 1 kcal/mol   energy change +39 ± 1 kcal/mol


Start: CCN1ON1C
  CC/N=[N+](/C)[O-]   Ea = 28 ± 2 kcal/mol   energy change -45 ± 1 kcal/mol
  CC/[N+]([O-])=N\C   Ea = 28 ± 2 kcal/mol   energy change -35 ± 1 kcal/mol


Start: NCC(=C=C(P)Cl)C(=O)Cl
  NC/C(=C/C(=P)Cl)C(=O)Cl   Ea = 44 ± 1 kcal/mol   energy change -10 ± 1 kcal/mol
  NC/C(C1=[PH]=C1Cl)=C(/O)Cl   Ea = 45 ± 1 kcal/mol   energy change +15 ± 1 kcal/mol
  C=N.OC(Cl)=C=C=C(P)Cl   Ea = 51 ± 1 kcal/mol   energy change +53 ± 1 kcal/mol
  Cl.NCC(=C=C=P)C(=O)Cl   Ea = 55 ± 2 kcal/mol   energy change +15 ± 1 kcal/mol